[R]CC=N (loss of hydrogen): calculated barriers against R (electronic energies, gas phase; products apart; closed-shell steps only; lowest routes found)

R = fluoromethyl: N=CCCF → N#CCCF.[H][H]

barrier, reaction energy (kcal/mol)
- fluoromethyl  102.6 ± 2.0  16.3 ± 0.4
- difluoromethyl  104.4 ± 2.0  17.6 ± 0.4
- bromo  102.2 ± 0.3  20.0 ± 0.3
- trifluoromethoxy  103.7 ± 0.6  21.5 ± 0.6
- methoxy  101.1 ± 0.3  17.4 ± 0.3
- dimethylphosphino  101.1 ± 0.5  13.6 ± 0.4